Calculated reactions, lowest barriers found (gas phase, no zero-point energy; reactants and products apart; closed-shell steps only; machine-learned potential)

reactant: NC(N)=CC=O
product: N=C(N)/C=C\O
barrier: 27 ± 2 kJ/mol
reaction energy: 13 ± 2 kJ/mol

reactant: NC(N)=CC=O
product: N=C([NH3+])/C=C\[O-]
barrier: 215 ± 2 kJ/mol
reaction energy: 125 ± 2 kJ/mol

reactant: NC(N)=CC=O
product: N=C(N)CC=O
barrier: 249 ± 2 kJ/mol
reaction energy: 30 ± 2 kJ/mol

reactant: NC(N)=CC=O
product: NC(N)C=C=O
barrier: 279 ± 2 kJ/mol
reaction energy: 95 ± 2 kJ/mol

reactant: BrC12C=C1N2.C=NC1C=C1
product: Br[C@]12N=C1[C@H]2CNC1C=C1
barrier: 53 ± 3 kJ/mol
reaction energy: -124 ± 3 kJ/mol

reactant: BrC12C=C1N2.C=NC1C=C1
product: C=N[C@H]1C[C@H]1N1C2=C[C@@]21Br
barrier: 287 ± 3 kJ/mol
reaction energy: -179 ± 3 kJ/mol

reactant: CSC(C[SiH](C)C)SC
product: CS.CS/C=C/[SiH](C)C
barrier: 251 ± 3 kJ/mol
reaction energy: 95 ± 3 kJ/mol

reactant: CSC(C[SiH](C)C)SC
product: CSSC(C)C[SiH](C)C
barrier: 328 ± 3 kJ/mol
reaction energy: -30 ± 3 kJ/mol

reactant: CSC(C[SiH](C)C)SC
product: C.CSC1C[Si](C)(C)S1
barrier: 367 ± 9 kJ/mol
reaction energy: -50 ± 3 kJ/mol

reactant: CSC(C[SiH](C)C)SC
product: C.C/[SiH]=C\C(SC)SC
barrier: 388 ± 3 kJ/mol
reaction energy: 211 ± 3 kJ/mol

reactant: CSC(C[SiH](C)C)SC
product: C.C=[SiH]CC(SC)SC
barrier: 406 ± 3 kJ/mol
reaction energy: 221 ± 3 kJ/mol

reactant: OC1=CC2(CC2)S1
product: OC(=S)C=C1CC1
barrier: 113 ± 2 kJ/mol
reaction energy: -45 ± 2 kJ/mol

reactant: OC1=CC2(CC2)S1
product: O=C=CC1(S)CC1
barrier: 265 ± 2 kJ/mol
reaction energy: -42 ± 2 kJ/mol

reactant: OC1=CC2(CC2)S1
product: CCC1=CC(=O)S1
barrier: 339 ± 2 kJ/mol
reaction energy: -126 ± 2 kJ/mol

reactant: C=C=C=C.O=C=NC=O
product: C=C=C1CC(=O)N=CO1
barrier: 124 ± 3 kJ/mol
reaction energy: -93 ± 3 kJ/mol

reactant: C=C=C=C.O=C=NC=O
product: C=C=C(C=O)COC#N
barrier: 207 ± 3 kJ/mol
reaction energy: -13 ± 3 kJ/mol

reactant: C=C=C=C.O=C=NC=O
product: CC#CCC(=O)N=C=O
barrier: 215 ± 3 kJ/mol
reaction energy: -167 ± 3 kJ/mol

reactant: C=C=C=C.O=C=NC=O
product: C=C(C=O)C(=C)OC#N
barrier: 220 ± 3 kJ/mol
reaction energy: -56 ± 3 kJ/mol

reactant: C=C=C=C.O=C=NC=O
product: C=C=C(CC=O)OC#N
barrier: 239 ± 3 kJ/mol
reaction energy: 19 ± 3 kJ/mol

reactant: PC1=CC=NCC1
product: C=N/C=C\C(=C)P
barrier: 180 ± 2 kJ/mol
reaction energy: 97 ± 2 kJ/mol

reactant: PC1=CC=NCC1
product: PC1C=CN=CC1
barrier: 186 ± 2 kJ/mol
reaction energy: 7 ± 2 kJ/mol

reactant: PC1=CC=NCC1
product: C1=NCC[C@H]2P[C@@H]12
barrier: 197 ± 9 kJ/mol
reaction energy: -7 ± 2 kJ/mol

reactant: PC1=CC=NCC1
product: PC1=CCNC=C1
barrier: 205 ± 2 kJ/mol
reaction energy: 6 ± 2 kJ/mol

reactant: PC1=CC=NCC1
product: P=C1C=CNCC1
barrier: 251 ± 2 kJ/mol
reaction energy: -21 ± 2 kJ/mol

reactant: PC1=CC=NCC1
product: P[C@H]1C=CN2C[C@@H]12
barrier: 275 ± 2 kJ/mol
reaction energy: 92 ± 2 kJ/mol

reactant: PC1=CC=NCC1
product: P[C@]12CC=N[C@H]1C2
barrier: 279 ± 2 kJ/mol
reaction energy: 36 ± 2 kJ/mol

reactant: PC1=CC=NCC1
product: C1=CN2CCC1P2
barrier: 556 ± 2 kJ/mol
reaction energy: 15 ± 2 kJ/mol

reactant: N#CC1(N)OCBS1
product: N#CC(=N)OCBS
barrier: 137 ± 2 kJ/mol
reaction energy: 19 ± 2 kJ/mol

reactant: N#CC1(N)OCBS1
product: B1CO1.N#CC(N)=S
barrier: 156 ± 2 kJ/mol
reaction energy: 117 ± 2 kJ/mol

reactant: N#CC1(N)OCBS1
product: NC1=C=NSBCO1
barrier: 237 ± 2 kJ/mol
reaction energy: 211 ± 2 kJ/mol

reactant: N#CC1(N)OCBS1
product: N#CC(=N)SBCO
barrier: 245 ± 2 kJ/mol
reaction energy: 70 ± 2 kJ/mol

reactant: C#CNCCO.S=C1C[C-]2[S+]3OC123
product: OCCN/[C-]=C\C12CC(=S)C13O[S+]23
barrier: 39 ± 4 kJ/mol
reaction energy: 1 ± 9 kJ/mol

reactant: C#CNCCO.S=C1C[C-]2[S+]3OC123
product: OCC[NH+]=C=CC1([S-])C[C-]2[S+]3OC231
barrier: 41 ± 4 kJ/mol
reaction energy: -9 ± 4 kJ/mol

reactant: C#CNCCO.S=C1C[C-]2[S+]3OC123
product: C=C(NCCO)C12OSC1=CC2=S
barrier: 109 ± 4 kJ/mol
reaction energy: -210 ± 4 kJ/mol

reactant: CON=C=C=NC1C=N1
product: C=O.N#C/C=N/C1C=N1
barrier: 65 ± 3 kJ/mol
reaction energy: -234 ± 3 kJ/mol

reactant: CON=C=C=NC1C=N1
product: CON=C=C=NCC#N
barrier: 165 ± 9 kJ/mol
reaction energy: -149 ± 3 kJ/mol

reactant: NCC1=COC=CC1
product: C#CCN.C=CC=O
barrier: 308 ± 2 kJ/mol
reaction energy: 189 ± 2 kJ/mol

reactant: NCC1=COC=CC1
product: C#C.C=C(C=O)CN
barrier: 313 ± 2 kJ/mol
reaction energy: 189 ± 2 kJ/mol

reactant: NCC1=COC=CC1
product: C=C(/C=C\C=O)CN
barrier: 453 ± 2 kJ/mol
reaction energy: 30 ± 2 kJ/mol

reactant: C=NC=C=NN.SC1=CSC1
product: C=N[C@H](/C=N\N)[C@@H]1SCC1=S
barrier: 79 ± 3 kJ/mol
reaction energy: -179 ± 3 kJ/mol

reactant: C=NC=C=NN.SC1=CSC1
product: C=N/C=C(/[N-]N)C1SCC1=[SH+]
barrier: 90 ± 3 kJ/mol
reaction energy: 8 ± 9 kJ/mol

reactant: C=NC=C=NN.SC1=CSC1
product: C=N/C=C(\[N-]N)[SH+]C1=CSC1
barrier: 113 ± 3 kJ/mol
reaction energy: 99 ± 3 kJ/mol

reactant: C=NC=C=NN.SC1=CSC1
product: NN=C=C[N-]CC1SCC1=[SH+]
barrier: 126 ± 9 kJ/mol
reaction energy: 91 ± 9 kJ/mol

reactant: C=NC=C=NN.SC1=CSC1
product: C=N[C@H](/C=N\N)[C@H]1SC=C1S
barrier: 163 ± 3 kJ/mol
reaction energy: -155 ± 3 kJ/mol

reactant: CC1=NNCC(N)=C1
product: C=C(N)/C=C(/C)N=N
barrier: 214 ± 2 kJ/mol
reaction energy: 86 ± 2 kJ/mol

reactant: CC1=NNCC(N)=C1
product: CC1=CC(N)=CNN1
barrier: 234 ± 2 kJ/mol
reaction energy: 57 ± 2 kJ/mol

reactant: CC1=NNCC(N)=C1
product: CC1=CC(N)C=[NH+][N-]1
barrier: 283 ± 2 kJ/mol
reaction energy: 75 ± 2 kJ/mol

reactant: CC1=NNCC(N)=C1
product: CC1=NNCC(=N)C1
barrier: 291 ± 2 kJ/mol
reaction energy: 13 ± 2 kJ/mol

reactant: CC1=NNCC(N)=C1
product: CC1=CC(=N)CNN1
barrier: 320 ± 2 kJ/mol
reaction energy: 27 ± 2 kJ/mol

reactant: CC1=NNCC(N)=C1
product: C=N/N=C(C)\C=C\N
barrier: 330 ± 3 kJ/mol
reaction energy: 67 ± 2 kJ/mol